Substituent effects on [R]c1ccccn1 with nitrone (addition), calculated (gas phase, no zero-point energy; relative to separate molecules; lowest routes found; machine-learned potential, ±0.04 eV)

R = cyano: C=[N+](C)[O-].N#Cc1ccccn1 → CN(O)Cc1ccnc(C#N)c1

barrier, eV
C=[N+](C)[O-].N#Cc1ccccn1 → CN(O)Cc1ccnc(C#N)c1: 1.57
C=[N+](C)[O-].CCc1ccccn1 → CCc1cc(CN(C)O)ccn1: 1.58
C=[N+](C)[O-].[SiH3]c1ccccn1 → CN(O)Cc1ccnc([SiH3])c1: 1.59
C=[N+](C)[O-].c1ccncc1 → CN(O)Cc1ccncc1: 1.60
C=[N+](C)[O-].c1ccc(-c2cccs2)nc1 → CN(O)Cc1ccnc(-c2cccs2)c1: 1.60
C=[N+](C)[O-].Nc1ccccn1 → CN(O)Cc1ccnc(N)c1: 1.61
C=[N+](C)[O-].O=C(O)c1ccccn1 → CN(O)Cc1ccnc(C(=O)O)c1: 1.80